Lowest calculated barriers found (gas phase, electronic energies; machine-learned potential)

Start: C#CC(=O)C#CC=N

| product | barrier (kcal/mol) | reaction energy (kcal/mol) |
|---|---|---|
| [O-]C1=C=C[NH+]=CC#C1 | 43.4 ± 0.6 | 36.2 ± 2.1 |
| C#CC(O)=C=C=C=N | 64.1 ± 0.6 | 17.9 ± 0.6 |